Computed reactions and their energies (electronic energies, gas phase; products apart; closed-shell steps only)

reaction, reaction energy (kJ/mol)
CC1=C(C)SCO1 -> C=[S+]/C(C)=C(/C)[O-] | 103 ± 2
CC1=C(C)SCO1 -> CC(=S)C1(C)CO1 | 80 ± 2
CC1=C(C)SCO1 -> CC1=[S+][CH-]OC1C | 176 ± 2
CC1=C(C)SCO1 -> C=C=C(C)SCO | 113 ± 2
FCPC1=NCN=C=N1 -> C=N/C(=N\C#N)PCF | -92 ± 3
FCPC1=NCN=C=N1 -> FC/P=C1\N=C=NCN1 | 20 ± 3
FCPC1=NCN=C=N1 -> C=PC1=NCN=C=N1.F | 32 ± 3
C=CC(=O)C(CC)CO -> C=C/C(O)=C/CC.C=O | 122 ± 2
C=CC(=O)C(CC)CO -> C=C[C@@]1(O)OC[C@H]1CC | 65 ± 2
C=CC(=O)C(CC)CO -> C=C/C(O)=C(\CC)CO | 34 ± 2
C=CC(=O)C(CC)CO -> C/C=C(/O)C(C=O)CC | 2 ± 2
C=CC(=O)C(CC)CO -> CC[C@@H]1CO[C@H](C)C1=O | -42 ± 2
C=CC(=O)C(CC)CO -> CC[C@@H]1CO[C@@H](C)C1=O | -44 ± 2
C=CC(=O)C(CC)CO -> C=CC(=O)CCC.C=O | 87 ± 2
B/C=C(C)\C=C\CCC -> CCCC1BCC(C)=C1 | -69 ± 3
CCN[C@@]1(C)C(=O)CC[C@@H]1C -> CC/N=C(\C)C(C)CCC=O | 60 ± 3
CCN[C@@]1(C)C(=O)CC[C@@H]1C -> CCN[C@]1(C)[C@@H](C)C[C@@H]1C=O | 96 ± 3
CCN[C@@]1(C)C(=O)CC[C@@H]1C -> C=C[C@H](C)[C@](C)(C=O)NCC | 102 ± 3
CCN[C@@]1(C)C(=O)CC[C@@H]1C -> C=C(C)C(C)(NCC)C(=C)O | 109 ± 3
CO[C@@H]1CCCC[C@@H]1CP -> C.O=C1CCCCC1CP | -15 ± 3
CO[C@@H]1CCCC[C@@H]1CP -> C.C=CCCC(C=O)CP | 100 ± 3